Isomers by computed energy, kcal/mol (gas phase, no zero-point energy; best shapes found; ±0.6 kcal/mol)

C=C1C[C@H](C)[C@@H](Cl)[C@H]1C  0.0
C=C(C)C(C)/C(Cl)=C/C  14.7
CC[C@@]1(Cl)C(C)=C[C@@H]1C  17.8
C[C@H]1C[C@]2(C)[C@H](C)[C@]12Cl  25.5

C[SiH2]OC(=S)C(=N)C(C)O  0.0
C/C=C(\NO)C(=S)O[SiH2]C  37.7
CCC1(C(=S)O[SiH2]C)NO1  44.4

CC(=O)ON1C(=O)CC(=O)NC1=O  0.0
CC(=O)On1c(=O)cc(O)[nH]c1=O  9.3
CC(=O)ON1C(=O)CC(O)=NC1=O  12.8
CC(=O)ON1C(=O)CC(=O)N=C1O  19.4
CC(=O)ONC(=O)CC(=O)N=C=O  20.0

C=C(C)C(N)(CC)OC  0.0
C=C(C)C(C)(N)COC  5.4
C=C(C)C(C)(CN)OC  6.8

C=C=CCSB(C)C  0.0
C#CC(C)SB(C)C  1.3
C#CCCSB(C)C  1.3
C#CC1C[S+]1[BH-](C)C  43.2

C/C(F)=C\CNC#N  0.0
C=CC(C)(F)N=C=N  0.3
C[C@H]1N(C#N)[C@]1(C)F  7.4
C[C@H]1N(C#N)[C@@]1(C)F  8.7
C[C@]1(F)[C@H]2CC(=N)N21  20.8